Calculated reaction energies (gas phase, electronic energies; relative to separate molecules; products apart, ions in contact; machine-learned potential)

product, reaction energy (kJ/mol)

CC(S)C#CN=C1CC1
C=C1CC(C(C)S)=C=N1	18 ± 9  ([1,5] shift of a group)
CC=C=C(S)N=C1CC1	-19 ± 3  ([1,3] shift of a group)
CC1S/C1=C/N=C1CC1	-65 ± 3
C=CC#CN=C1CC1.S	77 ± 3  (loss of hydrogen sulfide)
SC1CC1=C=NC1CC1	-13 ± 3


F.O=C(O)/C=C\O
OC(O)=CC(O)F	59 ± 2  (addition)
O/C=C\C(O)(O)F	48 ± 2  (addition)
O=C(O)CC(O)F	-43 ± 2  (addition)
O=C(O)C(F)CO	19 ± 2  (addition)


CC1N=CSN1.O=C1[BH2-][OH+]C1
C[C@@H]1NS[C@@H]([O+]2[BH2-]C(=O)C2)N1	-40 ± 3  (addition)
CC(/N=C\[O+]1[BH2-]C(=O)C1)NS	25 ± 3
BOCC#[O+].C=NC(C)N[S-]	80 ± 9